Computed activation energies (gas phase, no zero-point energy; relative to separate molecules; closed-shell steps only; from a machine-learned potential, ±0.6 kcal/mol)

Reactions of CC(=O)C1C=CCC1.c1cc[nH]c1
* CC(=O)[C@H]1CC[C@@H](n2cccc2)C1, Ea = 66 kcal/mol  (addition)

---

Reactions of C1=CC(c2cccs2)CC1.c1cc[nH]c1
* c1csc([C@H]2CCC[C@@H]2n2cccc2)c1, Ea = 66 kcal/mol  (addition)

---

Reactions of CN(C)C1C=CCC1.[SiH4]
* CN(C)[C@H]1CC[C@H]([SiH3])C1, Ea = 53 kcal/mol  (addition)
* CN(C)[C@H]1CCC[C@@H]1[SiH3], Ea = 53 kcal/mol  (addition)
* CN(C)[C@H]1CCC[C@H]1[SiH3], Ea = 60 kcal/mol  (addition)
* CN(C)C1C=C([SiH3])CC1.[H][H], Ea = 75 kcal/mol
* CN(C)C1([SiH3])C=CCC1.[H][H], Ea = 80 kcal/mol

---

Reactions of OCC1C=CCC1.[SiH4]
* [H][H].[SiH3]OCC1C=CCC1, Ea = 37 kcal/mol
* OC[C@H]1CCC[C@H]1[SiH3], Ea = 53 kcal/mol  (addition)
* OC[C@H]1CC[C@@H]([SiH3])C1, Ea = 53 kcal/mol  (addition)
* OC[C@H]1CCC[C@@H]1[SiH3], Ea = 54 kcal/mol  (addition)

---

Reactions of CP(C)C1C=CCC1.[SiH4]
* CP(C)[C@H]1CC[C@H]([SiH3])C1, Ea = 52 kcal/mol  (addition)
* CP(C)[C@H]1CCC[C@@H]1[SiH3], Ea = 58 kcal/mol  (addition)
* CP(C)[C@H]1CC[C@@H]([SiH3])C1, Ea = 61 kcal/mol  (addition)
* CP(C)C1C=C([SiH3])CC1.[H][H], Ea = 75 kcal/mol
* CP(C)C1([SiH3])C=CCC1.[H][H], Ea = 77 kcal/mol
* CP(C[SiH3])C1C=CCC1.[H][H], Ea = 79 kcal/mol

---

Reactions of C[Si](C)(C)C1C=CCC1.[SiH4]
* C[Si](C)(C)[C@H]1CC[C@H]([SiH3])C1, Ea = 52 kcal/mol  (addition)
* C[Si](C)(C)[C@H]1CCC[C@@H]1[SiH3], Ea = 53 kcal/mol  (addition)